Lowest calculated barriers found (gas phase, no zero-point energy; from a machine-learned potential)

product, barrier, reaction energy (kcal/mol)

From CO[C@H]1O[C@@H]1F
COC(F)C=O	36.4 ± 0.4	-16.2 ± 0.4
COCC(=O)F	48.6 ± 0.4	-29.7 ± 0.4
COC(=O)CF	63.3 ± 2.1	-33.9 ± 0.4